Isomers, calculated energies in kcal/mol (electronic energies, gas phase; best shapes found; from a machine-learned potential, ±0.6 kcal/mol)

| isomer | energy |
|---|---|
| C[C@@H]1N=CCN[C@H]1P | 0.0 |
| C[C@@H]1N[C@H]2CN2[C@H]1P | 15.5 |
| C=C[C@H](P)N1C[C@@H]1N | 28.9 |

| isomer | energy |
|---|---|
| O=C(F)CC1CSC1=O | 0.0 |
| CC1(C(=O)F)CSC1=O | 0.8 |
| O=C(F)CC1=C(O)SC1 | 19.0 |
| O=C1SC[C@@]12C[C@@]2(O)F | 32.2 |
| O=C[C@@]1(C=S)C[C@@]1(O)F | 48.1 |

| isomer | energy |
|---|---|
| C=C/C(C=S)=C(/N)C(C)F | 0.0 |
| C/C=C(C=S)\C(N)=C(/C)F | 7.8 |
| C=C/C(=C/S)C(=N)C(C)F | 9.5 |

| isomer | energy |
|---|---|
| CC1NN(C)C(C)(C)N1C | 0.0 |
| C/C=N/N(C)C(C)(C)NC | 5.3 |
| C/[C-]=N/[NH+](C)C(C)(C)NC | 51.0 |